Easiest reactions found, calculated (electronic energies, gas phase; relative to separate molecules; products apart, ions in contact; closed-shell steps only; from a machine-learned potential)

reactant: CC(=S)CC=O.NC1CSNO1
product: CC(=S)C[C@@H](O)N[C@H]1CSNO1
barrier: 129 ± 4 kJ/mol
reaction energy: -68 ± 4 kJ/mol

reactant: CC(=S)CC=O.NC1CSNO1
product: C=C([S-])CC=O.N=[S+]CC(N)O
barrier: 143 ± 4 kJ/mol
reaction energy: 28 ± 9 kJ/mol

reactant: N[C@@]12N=CC=C1C[C@@H]2F
product: NC1=NC=C[C@@]12C[C@@H]2F
barrier: 46 ± 3 kJ/mol
reaction energy: -71 ± 3 kJ/mol

reactant: N[C@@]12N=CC=C1C[C@@H]2F
product: C=C1C=CN=C(N)C1F
barrier: 196 ± 3 kJ/mol
reaction energy: -133 ± 3 kJ/mol

reactant: N[C@@]12N=CC=C1C[C@@H]2F
product: N[C@]12C=CN=C1[C@@H](F)C2
barrier: 216 ± 3 kJ/mol
reaction energy: 10 ± 3 kJ/mol

reactant: CN1CC2(CC(O)C2)C1
product: CN1CC2(C=CC2)C1.O
barrier: 313 ± 3 kJ/mol
reaction energy: 77 ± 3 kJ/mol

reactant: CN1CC2(CC(O)C2)C1
product: CN1CC(C)(CC=O)C1
barrier: 320 ± 3 kJ/mol
reaction energy: -60 ± 3 kJ/mol

reactant: C=C=C(CC)N(CC)N1CC1
product: C=NCC(=C)/C(CC)=N/CC
barrier: 237 ± 4 kJ/mol
reaction energy: -224 ± 3 kJ/mol

reactant: NO/C(C=O)=C(/F)Br
product: [O-]/C=C1\O[NH2+]C1(F)Br
barrier: 237 ± 3 kJ/mol
reaction energy: 203 ± 2 kJ/mol

reactant: NO/C(C=O)=C(/F)Br
product: OC1NO/C1=C(/F)Br
barrier: 241 ± 2 kJ/mol
reaction energy: 53 ± 2 kJ/mol

reactant: NO/C(C=O)=C(/F)Br
product: N=O.OC=C=C(F)Br
barrier: 276 ± 2 kJ/mol
reaction energy: 196 ± 2 kJ/mol

reactant: CC/C(C)=C(\C)C(Br)ON
product: CCC(C)/C(C)=C/Br.N=O
barrier: 216 ± 3 kJ/mol
reaction energy: 122 ± 3 kJ/mol

reactant: CC/C(C)=C(\C)C(Br)ON
product: CC[C@@H](C)[C@@]1(C)NO[C@@H]1Br
barrier: 360 ± 3 kJ/mol
reaction energy: 20 ± 3 kJ/mol

reactant: NCCC1(S)C/C1=C(\O)S
product: NCCC1(S)CC1=C=S.O
barrier: 183 ± 3 kJ/mol
reaction energy: 58 ± 3 kJ/mol

reactant: NCCC1(S)C/C1=C(\O)S
product: NCC[C@@]1(S)C[C@@H]1C(O)=S
barrier: 199 ± 3 kJ/mol
reaction energy: -102 ± 3 kJ/mol

reactant: NCCC1(S)C/C1=C(\O)S
product: NCCC1(S)CC1=C=O.S
barrier: 221 ± 3 kJ/mol
reaction energy: 63 ± 3 kJ/mol

reactant: NCCC1(S)C/C1=C(\O)S
product: C=C(C(=S)CCN)C(O)S
barrier: 235 ± 9 kJ/mol
reaction energy: -71 ± 3 kJ/mol

reactant: CC(=C=O)CO.C[C-]1[S+]2OC12C
product: C=C1OS[C@@]1(C)[C@@](C)(C=O)CO
barrier: 208 ± 4 kJ/mol
reaction energy: -84 ± 4 kJ/mol

reactant: CC(=C=O)CO.C[C-]1[S+]2OC12C
product: C=C1SO[C@@]1(C)[C@](C)(C=O)CO
barrier: 213 ± 4 kJ/mol
reaction energy: -92 ± 4 kJ/mol